Isomers by computed energy, kJ/mol (gas phase, no zero-point energy; best shapes found; ±3 kJ/mol)

| isomer | energy |
|---|---|
| COC(O)[BH2-]C#[O+] | 0 |
| COC(O)B1CO1 | 2 |
| COC(O)BC=O | 107 |
| COC(O)/B=C\O | 223 |

---

| isomer | energy |
|---|---|
| NCCC(=S)N=C=S | 0 |
| NC/C=C(\S)N=C=S | 31 |
| NCCC1=NC(=S)S1 | 57 |
| NCC1S/C1=N/C=S | 107 |

---

| isomer | energy |
|---|---|
| C/N=C\C(=O)F | 0 |
| [C-]#[N+]CC(O)F | 49 |
| C=N/C=C(\O)F | 50 |
| OC1(F)C=NC1 | 88 |
| F[C@]12CN[C@H]1O2 | 178 |

---

| isomer | energy |
|---|---|
| C=C(CC(=O)C(=O)O)OC | 0 |
| COC1COC(=O)C(=O)C1 | 6 |
| C=C(COC(=O)C=O)OC | 65 |
| COC(C=O)CC(=O)C=O | 74 |
| COC(C=O)CC(O)=C=O | 151 |

---

| isomer | energy |
|---|---|
| CN1OCN(CO)C1=O | 0 |
| CN1OCNCOC1=O | 12 |
| C=NC1(O)OCN1CO | 26 |
| CN1OCN2COC21O | 121 |
| C=NCO/C(O)=[N+](/C)[O-] | 177 |

---

| isomer | energy |
|---|---|
| C=C(C)[C@](N)(S)[C@](C)(F)Cl | 0 |
| CC1(C)N[C@@]1(S)[C@](C)(F)Cl | 36 |
| C=C(C)[C@]([NH3+])([S-])[C@](C)(F)Cl | 73 |

---

| isomer | energy |
|---|---|
| C=NC(C)(CC)CF | 0 |
| C=NCCC(C)CF | 2 |
| CN1CCC1(C)CF | 36 |

---

| isomer | energy |
|---|---|
| CC[C@H]1COC[C@@](C)(F)C1 | 0 |
| CC[C@@H](C)C[C@](C)(F)C=O | 20 |
| C=C(CC)CC(C)(F)CO | 50 |
| C/C=C/COCC(C)(C)F | 85 |
| C=C(F)COCC(C)CC | 108 |

---

| isomer | energy |
|---|---|
| NN1CCC2CON=C2C1 | 0 |
| C=C1CCN(N)C/C1=N/O | 42 |
| C[C@]12C[C@H]1N(N)C/C2=N\O | 67 |
| CC1=C(N=O)CN(N)CC1 | 72 |
| CC1=C(N=O)[CH-]N([NH3+])CC1 | 355 |

---

| isomer | energy |
|---|---|
| CC1(C)C(=O)OC=CC1F | 0 |
| CC(C)(C=O)/C(F)=C\C=O | 95 |
| C=C(C)C(=O)OC/C=C/F | 124 |
| CC1(C)[C@@]2(F)C=CO[C@@]12O | 154 |